Calculated reaction energies (electronic energies, gas phase; relative to separate molecules; products apart, ions in contact; closed-shell steps only; ±2 kJ/mol)

reaction, reaction energy (kJ/mol)
CSCCC=N>>CSC/C=C/N,+7
CSCCC=N>>NC1CCSC1,-63
CSCCC=N>>C.N=C1CCS1,+30
CSCCC=N>>CSCCC#N.[H][H],+65
CNC.O=CCS(=O)(=O)Cl>>CN(C)C(O)CS(=O)(=O)Cl,-82
CNC.O=CCS(=O)(=O)Cl>>CN(C)S(=O)(=O)CC=O.Cl,-48
CNC.O=CCS(=O)(=O)Cl>>C[N+](C)=S(=O)(O)CC=O.[Cl-],+99
CNC.O=CCS(=O)(=O)Cl>>CNCCl.O=CCS(=O)O,-17